Easiest reactions found, calculated (gas phase, no zero-point energy; reactants and products apart; closed-shell steps only)

O=C1NC(=O)[C@@H](c2ccc(Cl)cc2)[C@@H]1[N+](=O)[O-]

| product | barrier (kJ/mol) | reaction energy (kJ/mol) | kind |
|---|---|---|---|
| O=C1NC(=O)C(c2ccc(Cl)cc2)C=[N+]([O-])O1 | 256 ± 5 | 92 ± 5 | [1,3] shift of a group |
| N=C=O.O=C1O[N+]([O-])=CC1c1ccc(Cl)cc1 | 276 ± 5 | 124 ± 5 | loss of isocyanic acid |
| O=NO[C@@H]1C(=O)NC(=O)[C@H]1c1ccc(Cl)cc1 | 279 ± 5 | -3 ± 5 | [1,2] shift of a group |
| N=C=O.O=C=C(/C=[N+](/[O-])O)c1ccc(Cl)cc1 | 307 ± 5 | 218 ± 5 | loss of isocyanic acid |


C=CC1=CB1.CPC(C)CF

| product | barrier (kJ/mol) | reaction energy (kJ/mol) | kind |
|---|---|---|---|
| C=CC(=C)BC(C)(CF)PC | 164 ± 3 | -116 ± 3 |  |
| C=C[C-]1B[P+](C)(C(C)CF)C1 | 191 ± 3 | -136 ± 3 |  |
| B=C[C@@H](C=C)P(C)[C@H](C)CF | 192 ± 3 | -3 ± 3 |  |
| C=C[C@@H]1B[C@H]1P(C)[C@@H](C)CF | 248 ± 3 | -54 ± 3 | addition |


C[C@@H](S)[C@@H](F)CCS

| product | barrier (kJ/mol) | reaction energy (kJ/mol) | kind |
|---|---|---|---|
| CC(S)/C=C/CS.F | 269 ± 2 | 57 ± 2 | loss of hydrogen fluoride |
| C=CC(F)CCS.S | 315 ± 2 | 98 ± 2 | loss of hydrogen sulfide |
| C=C[C@H](F)[C@@H](C)S.S | 321 ± 2 | 93 ± 2 | loss of hydrogen sulfide |
| C.FC(C=S)CCS | 380 ± 9 | 93 ± 2 | loss of methane |


CSC1=CC(P)CC1

| product | barrier (kJ/mol) | reaction energy (kJ/mol) | kind |
|---|---|---|---|
| CS[C@@]12CC[C@@H](C1)P2 | 218 ± 9 | 15 ± 2 |  |
| CSC1=CCC=C1.P | 226 ± 2 | 89 ± 2 |  |
| CS[C@@H]1CC[C@H]2P[C@H]21 | 252 ± 2 | -1 ± 2 |  |
| C[C@@H]1C(=S)CC[C@@H]1P | 278 ± 9 | -10 ± 2 | [1,3] shift of a group |
| CSC1=C=CCC1.P | 367 ± 9 | 334 ± 2 |  |


C#CC[C@@H]1C(=O)NC(=O)[C@H]1CCl

| product | barrier (kJ/mol) | reaction energy (kJ/mol) | kind |
|---|---|---|---|
| C#CC[C@@H]1C(O)=NC(=O)[C@H]1CCl | 238 ± 4 | 76 ± 4 | [1,3] hydrogen shift |
| C#CC[C@@H]1C(=O)N=C(O)[C@H]1CCl | 240 ± 4 | 82 ± 4 | [1,3] hydrogen shift |
| C=C1C[C@@H]2C(=O)N1C(=O)[C@H]2CCl | 346 ± 4 | 80 ± 4 |  |
| C#CCC(=C=O)C(CCl)C(N)=O | 393 ± 4 | 153 ± 4 |  |
| C#CCC(=C=O)C(CCl)C(=N)O | 396 ± 4 | 203 ± 4 |  |


C=CC1=CC(C)C1=C

| product | barrier (kJ/mol) | reaction energy (kJ/mol) | kind |
|---|---|---|---|
| C=C=C(C=C)/C=C/C | 164 ± 1 | 24 ± 1 | ring opening |
| C=CC1=C(C)C(C)=C1 | 348 ± 1 | 108 ± 1 | [1,5] hydrogen shift |